Calculated relative energies of isomers, eV (electronic energies, gas phase; best shapes found; machine-learned potential, ±0.03 eV)

isomer,energy
CCC1(C)COC(=O)N1,0.00
CC1(CO)CCC(=O)N1,0.15
CC1(CO)CCC(O)=N1,0.62
CCC(C)(CO)N=C=O,0.68
C/C(=C/CC(N)=O)CO,0.80
C[C@@]12CC[C@@](O)(N1)OC2,0.87
CCC(=O)/N=C(/C)CO,1.04
C=C(CO)CCC(=N)O,1.41
CC(N)(CO)CC=C=O,1.78

isomer,energy
C=CP(C)(C)=O,0.00
CC1CP1(C)=O,0.72
C=CP(=C)(C)O,1.60
C=C=P(C)(C)O,2.12

isomer,energy
C=C1CCC(=O)C(C)(N)C1,0.00
C=C1COC(=C)C(C)(N)C1,0.97
C=C1C[C@@](C)(N)[C@]2(C)O[C@H]12,0.98